Calculated reaction energies (electronic energies, gas phase; products apart; closed-shell steps only; from a machine-learned potential)

**CC(=N)C#CC=C=N**

| product | reaction energy (kcal/mol) | kind |
|---|---|---|
| CC1=C=C=CC(=N)N1 | 15 ± 1 | ring closure (ring of 6) |
| CC(=N)C=C=CC#N | -24 ± 1 | [1,5] hydrogen shift |
| CC(=N)C#CC1C=N1 | 20 ± 1 |  |
| CC1=NC1=C=CC=N | 23 ± 1 |  |
| C=C([NH-])C=C=CC#[NH+] | 54 ± 2 | [1,3] hydrogen shift |
| C#CC=C=N.CC#N | 9 ± 1 |  |